[1,3] hydrogen shift, calculated (gas phase, no zero-point energy; closed-shell steps only; machine-learned potential, ±0.7 kcal/mol)

barrier, reaction energy in kcal/mol
C/N=C(/CCOC)OC>>CN/C(=C\COC)OC  65.9  6.8
CO/C(CC(C)=O)=N/CP(C)C>>C=C(O)C/C(=N\CP(C)C)OC  69.6  10.3
C/N=C(\CS(C)=O)OC>>C[N-]/C(=C\[S+](C)O)OC  50.1  24.9
CO/C(C[N+](=O)[O-])=N\CN(C)C>>COC(/C=[N+](\[O-])O)=N\CN(C)C  65.8  11.8
CO/C(CF)=N\Cc1ccncc1>>CO/C(=C\F)NCc1ccncc1  62.4  12.5
C[SiH2]C=C=C(O)CS>>C[SiH2]/C=C\C(=O)CS  52.9  -22.8
COC/C(=N\C[N+](=O)[O-])OC>>COC/C(=N\C=[N+](/[O-])O)OC  63.9  9.8
C#CCC/C(=N\C[N+](=O)[O-])OC>>C#CCC/C(=N\C=[N+](/[O-])O)OC  66.5  7.8
CCC(N)(/C=C/N)NC=O>>CCC(N)(CC=N)NC=O  72.2  -3.4
NC1=C(CO)C(O)(F)CN1>>[NH-]C1=C(CO)C(O)(F)C[NH2+]1  59.6  32.3